Computed reactions, easiest found (gas phase, electronic energies; reactants and products apart; closed-shell steps only; ±0.6 kcal/mol)

reaction, barrier, reaction energy (kcal/mol)
C=CCOCOC.NO -> COCOCCCNO | 52.0 | -18.5
C=CCOCOC.NO -> COCOCCCON | 54.6 | -16.3
C=CCOCOC.NO -> COCOCC(C)ON | 54.6 | -19.6
CBC(C)(C)/C=N/CC -> C[BH2-]C(C)(C)C#[N+]CC | 32.8 | 26.2
CBC(C)(C)/C=N/CC -> CC/N=C/C(C)B(C)C | 47.3 | -11.4
C#CCC(C=O)/C=C/c1cccs1 -> C=C=C.O=C=C/C=C/c1cccs1 | 67.0 | 17.9